Loss of acetaldehyde, calculated barrier (gas phase, no zero-point energy; closed-shell steps only; machine-learned potential, ±0.6 kcal/mol)

barrier in kcal/mol
CCON1CC1=S | CC=O.SC1=NC1 | 32
CC(O)SC(O)(O)SNO | CC=O.ONSC(O)(O)S | 45
C=NC(Br)OCC | C/N=C\Br.CC=O | 45
CCOC1OCC1=C=O | CC=O.O=CC1=COC1 | 48
CC(O)NOC(=O)F | CC=O.NOC(=O)F | 49
C=CO[C@H](C)[C@@H](S)CC | C=CC(S)CC.CC=O | 49
C=C(C)OCCO | C=C(C)O.CC=O | 85
CCC/C(=C/F)C(C)O | CC=O.CCC/C=C/F | 87
C[C@H](O)C(C)(C)C[C@@H]([SiH3])S | CC(C)CC([SiH3])S.CC=O | 89
C[C@H](O)[C@H](C)C(=O)/N=C\N | CC=O.CCC(=O)/N=C\N | 89